Computed reactions and their energies (gas phase, electronic energies; products apart; closed-shell steps only; machine-learned potential)

# C=N/C(Cl)=C1/NO1
* N=C1OCN=C1Cl, reaction energy -3.55 ± 0.02 eV

* * *

# CC1C=NOCN1C
* C/C=C/N=O.C=NC, reaction energy 1.69 ± 0.03 eV
* C=[N+](C)[C-](C)/C=N\O, reaction energy 1.29 ± 0.02 eV
* CC(C=N)N(C)C=O, reaction energy -1.85 ± 0.03 eV
* CC1[C]NOCN1C, reaction energy 1.50 ± 0.02 eV
* C=N[C@H](C)[C@H](C)N=O, reaction energy 0.67 ± 0.02 eV
* C/C(=C/N=O)N(C)C, reaction energy 0.69 ± 0.03 eV

* * *

# CO[C@H]1OCN[C@@H]1F
* COC1C=NCO1.F, reaction energy 0.42 ± 0.02 eV
* COC1=CNCO1.F, reaction energy 0.89 ± 0.02 eV
* C=N[C@H](F)[C@H](O)OC, reaction energy 0.36 ± 0.02 eV
* C=[O+][CH-]C(F)NCO, reaction energy 2.81 ± 0.02 eV
* COC(C=N)OCF, reaction energy 0.55 ± 0.02 eV

* * *

# O=C=C=CC1CO1
* O=C1OCC2C=C12, reaction energy -0.18 ± 0.01 eV
* C#CC(=O)CC=O, reaction energy -0.92 ± 0.01 eV
* O=C=C=C=CCO, reaction energy -0.35 ± 0.01 eV

* * *

# CC[C@H]1CO[C@@H]1Br
* Br.CCC1=COC1, reaction energy 1.19 ± 0.02 eV
* C=CCC.O=CBr, reaction energy 0.18 ± 0.02 eV
* CCC(C=O)CBr, reaction energy -0.73 ± 0.02 eV
* C=O.CC/C=C/Br, reaction energy 0.64 ± 0.02 eV
* CC/C(=C\Br)CO, reaction energy -0.28 ± 0.02 eV

* * *

# C[C@]1(N)C(=O)P[C@@H]1O
* C/C(N)=C\O.O=C=P, reaction energy 0.70 ± 0.03 eV
* CC(N)=C=O.OC=P, reaction energy 1.50 ± 0.02 eV
* C[C@]1(N)P[C@@H]1O.[C-]#[O+], reaction energy 0.40 ± 0.02 eV
* C[C@]1(N)C(O)=P[C@@H]1O, reaction energy 0.17 ± 0.02 eV
* C[C@]12N[C@@]1(O)P[C@@H]2O, reaction energy 0.99 ± 0.02 eV
* CC(N)(C=O)C(=O)P, reaction energy -0.21 ± 0.03 eV
* CC(N)(C=O)C(O)=P, reaction energy -0.08 ± 0.02 eV

* * *

# CN(C)OC(N)N=C(O)O
* CN(C)OC(N)NC(=O)O, reaction energy -0.62 ± 0.03 eV
* C=NC.NC(O)N=C(O)O, reaction energy -0.73 ± 0.03 eV

* * *

# CCOC(C)=C=CC(N)CS
* C=C.CC(=O)/C=C\C(N)CS, reaction energy -0.42 ± 0.03 eV
* C=C=C=CC(N)CS.CCO, reaction energy 1.04 ± 0.03 eV
* C=C(N)C=C=C(C)OCC.S, reaction energy 0.26 ± 0.03 eV